Computed activation energies (gas phase, no zero-point energy; relative to separate molecules; closed-shell steps only; machine-learned potential)

Reactions of CC[C@H]1CS[C@H]1CSC

| product | barrier (kJ/mol) | kind |
|---|---|---|
| CCC(/C=C\SC)CS | 240 ± 9 |  |
| CC[C@H]1CSC[C@H]1SC | 240 ± 3 |  |
| C=S.CC/C=C\CSC | 241 ± 9 | retro-[2+2] cycloaddition |

Reactions of C=C(S)P(C)O.C[C@H]1[C@@H](Cl)[C@@H]1Br

| product | barrier (kJ/mol) | kind |
|---|---|---|
| Br.C[C@H]1[C@@H](Cl)[C@@H]1CC(=[SH+])P(C)[O-] | 241 ± 4 |  |

Reactions of CC(N)(F)CCF

| product | barrier (kJ/mol) | kind |
|---|---|---|
| C=C(N)CCF.F | 163 ± 2 | loss of hydrogen fluoride |
| C/C(N)=C/CF.F | 176 ± 2 | loss of hydrogen fluoride |
| CC(=N)CCF.F | 179 ± 2 | loss of hydrogen fluoride |
| C=CC(C)(N)F.F | 271 ± 2 | loss of hydrogen fluoride |
| C/C(F)=C/CF.N | 313 ± 2 | loss of ammonia |
| C=C(F)CCF.N | 344 ± 2 | loss of ammonia |
| C.N=C(F)CCF | 422 ± 9 | loss of methane |
| CC(=N)F.CCF | 444 ± 2 |  |

Reactions of OCC#COCC=S

| product | barrier (kJ/mol) | kind |
|---|---|---|
| C=CSC(=C=O)CO | 49 ± 2 | [3,3] sigmatropic shift |
| C=C=S.O=C=CCO | 169 ± 2 |  |
| C=C=C(O)OCC=S | 249 ± 2 | [1,3] shift of a group |

Reactions of C/C=C/[C@H]1C[C@@H]1P(C)C

| product | barrier (kJ/mol) | kind |
|---|---|---|
| C=C(/C=C\CC)P(C)C | 259 ± 3 |  |
| C/C=C/C(C)=C\P(C)C | 306 ± 9 |  |
| C=P(C)=CC(C)/C=C/C | 309 ± 9 |  |
| C[C@@H]1C[C@H]2C[C@@H]2P(C)C1 | 492 ± 3 |  |

Reactions of CC(=O)O/C=C/[C@H]1C[C@H]1B(O)O

| product | barrier (kJ/mol) | kind |
|---|---|---|
| CC(=O)OC/C=C\C=C\B(O)O | 260 ± 9 |  |
| C=C(/C=C/OC(C)=O)CB(O)O | 288 ± 9 |  |

Reactions of C[C@](O)(CF)[C@@](O)(F)CN

| product | barrier (kJ/mol) | kind |
|---|---|---|
| CC(O)(CF)C(=O)CN.F | 203 ± 3 | loss of hydrogen fluoride |
| CC(O)(CF)/C(O)=C\N.F | 248 ± 3 | loss of hydrogen fluoride |
| C/C(=C\F)C(O)(F)CN.O | 306 ± 3 | loss of water |
| CC(O)(CF)/C(F)=C/N.O | 340 ± 3 | loss of water |
| CC(O)(CF)C(=O)F.CN | 395 ± 3 | loss of methylamine |

Reactions of C#C[C@](C)(N=O)[C@@H]1C(=C)[C@H]1C

| product | barrier (kJ/mol) | kind |
|---|---|---|
| C#C[C@]1(C)NOCC2=C(C)[C@@H]21 | 180 ± 3 |  |
| C=C1C=C1C.C=C=C(C)N=O | 253 ± 4 |  |

Reactions of N=CN1CC1N

| product | barrier (kJ/mol) | kind |
|---|---|---|
| N=CC/N=C\N | 96 ± 2 |  |
| N/C=N\C=C\N | 131 ± 2 |  |
| N=CCNC=N | 147 ± 2 |  |
| N=C/N=C\CN | 201 ± 2 |  |
| NC1CNC=N1 | 233 ± 2 | [1,3] shift of a group |
| C=C(N)/N=C\N | 262 ± 9 |  |

Reactions of O=[N+]([O-])[C@H]1C[C@H]1/C=C\F

| product | barrier (kJ/mol) | kind |
|---|---|---|
| [O-][N+]1=CCC(/C=C\F)O1 | 220 ± 9 | [1,3] shift of a group |
| [O-][N+]1=CC(/C=C\F)CO1 | 254 ± 3 | [1,3] shift of a group |

Reactions of C=C(C)C1C=C(NN)CC1

| product | barrier (kJ/mol) | kind |
|---|---|---|
| C=C1C[C@]2(NN)CC[C@H]1C2 | 276 ± 9 |  |
| C=C(C)/C=C\C(=C/C)NN | 387 ± 9 |  |

Reactions of C=NOC1(C)COC1

| product | barrier (kJ/mol) | kind |
|---|---|---|
| CC1=COC1.CN=O | 264 ± 2 |  |
| C=C1COC1.CN=O | 275 ± 2 |  |
| C=C1COC1.C=NO | 296 ± 2 |  |
| C=NOC(=C)C.C=O | 299 ± 2 | retro-[2+2] cycloaddition |